Reactions found by calculation (electronic energies, gas phase; products apart; ±0.03 eV)

N#C[CH:2](/C=[CH:1]/CO)[O:3]C=[CH2:4]>>N#C/[CH:2]=C/[CH:1](CO)[CH2:4]C=[O:3]
broken C2–O3; formed C1–C4
energy change -1.01 eV, barrier 1.47 eV

OC/C=C/[CH:1](C#[N:4])[O:2]C=[CH2:3]>>OC/C=C/[CH:1]=C=[N:4][CH2:3]C=[O:2]
broken C1–O2; formed C3–N4
energy change 0.36 eV, barrier 1.69 eV

N#C[CH:1](/C=C/CO)OC=[CH2:2]>>N#C[C-:1](/C=C/CO)/[O+]=C\[CH3:2]
broken C1–H3; formed C2–H3
energy change 1.32 eV, barrier 2.13 eV

N#C[CH:2](/C=[CH:1]/CO)O[CH:3]=[CH2:4]>>N#C[C:2]1=C[CH:1](CO)[CH2:4][CH2:3]O1
broken C2–H5; formed C1–C4, C3–H5
energy change -1.16 eV, barrier 2.80 eV

C=COC(C#N)/C=[CH:1]/[CH2:2][OH:3]>>C=COC(C#N)C=[C:1]=[CH2:2].[OH2:3]
broken C1–H4, C2–O3; formed O3–H4
energy change 0.98 eV, barrier 3.37 eV